Loss of carbon dioxide, calculated (gas phase, no zero-point energy; relative to separate molecules; closed-shell steps only; machine-learned potential)

barrier in kcal/mol
- O=C(O)CC(=O)F → C=C(O)F.O=C=O: 36.0 ± 0.5
- O=C(O)CC(=O)F → CC(=O)F.O=C=O: 72.8 ± 0.5
- CC1(SC(=O)O)CC1 → CC1(S)CC1.O=C=O: 42.2 ± 0.6
- CC(=O)O.O.O=C(O)CCC(=O)F → CC(=O)O.CCC(=O)F.O.O=C=O: 57.4 ± 0.9
- O=C(O)CC(O)Cl → CC(O)Cl.O=C=O: 78.0 ± 0.5
- CCC(C)(C)OC=O → CCC(C)C.O=C=O: 75.0 ± 0.3
- O=C(O)CCC(=O)F → CCC(=O)F.O=C=O: 79.9 ± 0.6